Computed activation energies (gas phase, electronic energies; relative to separate molecules; ±0.8 kcal/mol)

{
  "reactant": "C#C/C=N\\C.CC1=[PH]2N3CCC132",
  "reactions_kcal_mol": [
    {
      "product": "CN1C=C=C[C@@]2(C)PN3CC[C@@]132",
      "barrier": 22.5
    }
  ]
}


{
  "reactant": "C=C1CC1(C)F.CO/N=C(/C)Br",
  "reactions_kcal_mol": [
    {
      "product": "C=C(Br)N(OC)[C@@]1(C)C[C@]1(C)F",
      "barrier": 43.5,
      "type": "addition"
    },
    {
      "product": "C=C(Br)N(OC)[C@@]1(C)C[C@@]1(C)F",
      "barrier": 45.6,
      "type": "addition"
    }
  ]
}